Calculated relative energies of isomers, kJ/mol (gas phase, no zero-point energy; best shapes found; machine-learned potential, ±3 kJ/mol)

| isomer | energy |
|---|---|
| CC(=N)CC(C)(N)C=S | 0 |
| C=C(N)CC(C)(N)C=S | 3 |
| CC(=N)C[C@@]1(C)N[C@H]1S | 44 |

| isomer | energy |
|---|---|
| Cc1[nH]c(=O)cc([SiH3])c1C | 0 |
| C=C1NC(=O)CC([SiH3])=C1C | 47 |
| CC1=NC(=O)CC([SiH3])=C1C | 84 |
| C=C1N=C(O)CC([SiH3])=C1C | 87 |
| C=C1NC(=O)C[C@@H]2[SiH2][C@]12C | 109 |
| C=C([SiH3])C(C)C(=C)N=C=O | 136 |
| C=C(N=C=O)/C(C)=C(\C)[SiH3] | 137 |

| isomer | energy |
|---|---|
| C=C=C(C=S)C(O)F | 0 |
| CC#CC(F)OC=S | 21 |
| C=C=C1[C@H](F)O[C@@H]1S | 60 |

| isomer | energy |
|---|---|
| CCC/C(CC(=O)O)=N/O | 0 |
| CCC/C(CC(=O)O)=[NH+]/[O-] | 43 |
| CCCC(CC(=O)O)N=O | 72 |